Computed activation energies (gas phase, no zero-point energy; ±3 kJ/mol)

C[C@@]1(CS)CC[C@H:1]([NH2:2])[S:3]1>>CC(CS)(CC[CH:1]=[NH:2])[SH:3]
broken C1-S3, N2-H4; formed S3-H4
Ea = 190 kJ/mol

C[C@@:1]1([CH2:2][SH:3])CC[C@H](N)S1>>C[C@H:1]1CC[C@H](N)S1.[CH2:2]=[S:3]
broken C1-C2, S3-H4; formed C1-H4
Ea = 347 kJ/mol

C[C@@]1(CS)C[CH2:1][C@H:2]([NH2:3])S1>>CC(CS)(C[CH3:1])S[CH:2]=[NH:3]
broken C1-C2, N3-H4; formed C1-H4
Ea = 439 kJ/mol